Reactions found by calculation (electronic energies, gas phase; products apart; closed-shell steps only; machine-learned potential, ±0.8 kcal/mol)

O=C(O)[CH2:3][CH:1](CC(F)(F)F)[Cl:2] → O=C(O)/[CH:3]=[CH:1]/CC(F)(F)F.[ClH:2] (loss of hydrogen chloride): broken C1–Cl2, C3–H4; formed Cl2–H4; Ea = 60.2 kcal/mol, ΔE = 16.2 kcal/mol

O=C(O)C[CH:2]([CH2:1]C(F)(F)F)[Cl:3] → O=C(O)C/[CH:2]=[CH:1]\C(F)(F)F.[ClH:3] (loss of hydrogen chloride): broken C1–H4, C2–Cl3; formed Cl3–H4; Ea = 62.8 kcal/mol, ΔE = 21.6 kcal/mol

O=C(O)CC(Cl)[CH2:1][C:2](F)(F)[F:3] → O=C(O)CC(Cl)[CH:1]=[C:2](F)F.[FH:3] (loss of hydrogen fluoride): broken C1–H4, C2–F3; formed F3–H4; Ea = 73.9 kcal/mol, ΔE = 31.1 kcal/mol

OC([CH2:1]C(Cl)CC(F)(F)F)=[O:2] → OC(=[CH:1]C(Cl)CC(F)(F)F)[OH:2] ([1,3] hydrogen shift): broken C1–H3; formed O2–H3; Ea = 75.4 kcal/mol, ΔE = 23.9 kcal/mol

O=[C:2]([CH2:1]C(Cl)CC(F)(F)F)[OH:3] → FC(F)(F)CC(Cl)[CH3:1].O=[C:2]=[O:3] (loss of carbon dioxide): broken C1–C2, O3–H4; formed C1–H4; Ea = 79.0 kcal/mol, ΔE = -6.8 kcal/mol

O=[C:2]([CH2:1]C(Cl)CC(F)(F)F)[OH:3] → O=[C:2]=[CH:1]C(Cl)CC(F)(F)F.[OH2:3] (loss of water): broken C1–H4, C2–O3; formed O3–H4; Ea = 80.7 kcal/mol, ΔE = 38.3 kcal/mol